Computed activation energies (gas phase, electronic energies; from a machine-learned potential, ±0.8 kcal/mol)

Start: C/C=C1\C(=N/N)CCN1CC

| product | barrier (kcal/mol) | kind |
|---|---|---|
| C=CC1=C(NN)CCN1CC | 52.9 | [1,5] hydrogen shift |